Retro-[4+2] cycloaddition, calculated reaction energy (electronic energies, gas phase; products apart; closed-shell steps only; from a machine-learned potential, ±0.6 kcal/mol)

reaction energy in kcal/mol
C[C@@H]1C=C(F)SC[C@@]1(N)Cl | C/C=C/C(F)=S.C=C(N)Cl | +32.4
CC1CCOC=N1 | C/C=N/C=O.C=C | +30.3
C1=C2NCCC2CCC1 | C=C.C=CC1=CCCN1 | +44.2
CC1(Cl)NCC(O)=C=C1N | C=C(O)C#CN.CC(=N)Cl | +18.2
C=NC1=C=CCC(O)O1 | C=CC#CN=C.O=CO | -6.1
C[C@@H](Cl)C1=C=NOC[C@@H]1N | C=CN.CC(Cl)C#CN=O | +29.5
CC1OC(OCl)=C(O)SN1C | C/C=N/C.O=C(OCl)C(O)=S | -11.5
C=NC1=C=CCC(O)O1 | C#CC(=O)N=C.C=CO | +7.3
C1=CSCPC1 | C=CC=S.C=P | +44.9
COC1CC(C)=CCN1 | C=CC(=C)C.COC=N | +23.3
CC1CCOC=N1 | C/C=N\C=O.C=C | +31.7
CC12CNP(C=N1)C2=O | C=N.CC1=NC=PC1=O | +37.6